Calculated reactions, lowest barriers found (gas phase, no zero-point energy; products apart; from a machine-learned potential, ±3 kJ/mol)

N#C[C@](F)(P)[C@@H]1CSS1
* F.N#CC(=P)C1CSS1, barrier 227 kJ/mol, ΔE = 14 kJ/mol  (loss of hydrogen fluoride)
CC(Br)(N=O)O/C(=C\F)CN
* C/C(Br)=N\OC(F)C(=O)CN, barrier 120 kJ/mol, ΔE = -141 kJ/mol  ([3,3] sigmatropic shift)
OC1=C(S)NOCC1
* C=C(O)C(=N)S.C=O, barrier 89 kJ/mol, ΔE = -49 kJ/mol  (retro-[4+2] cycloaddition)
* OC1=C([S-])[NH2+]OCC1, barrier 164 kJ/mol, ΔE = 63 kJ/mol  ([1,3] hydrogen shift)
* O=C1CCONC1=S.[H][H], barrier 243 kJ/mol, ΔE = 86 kJ/mol  (loss of hydrogen)
CCO/C(=C(/C)O)C(F)CC
* C=C.CC[C@H](F)C(=O)[C@H](C)O, barrier 213 kJ/mol, ΔE = 46 kJ/mol  (loss of ethylene)
* C=C.CCO/C(=C\F)C(C)O, barrier 300 kJ/mol, ΔE = 154 kJ/mol  (loss of ethylene)